Calculated reactions, lowest barriers found (gas phase, electronic energies; reactants and products apart; closed-shell steps only)

# C[C@@]12C[C@@H]1[C@H]2[C@H](O)Cl
1. C[C@@]12C[C@@H]1[C@H]2C=O.Cl; activation energy 27 ± 1 kcal/mol; ΔE = 9 ± 1 kcal/mol  (loss of hydrogen chloride)
2. C[C@@]12C[C@@H]1/C2=C\O.Cl; activation energy 53 ± 1 kcal/mol; ΔE = 27 ± 1 kcal/mol  (loss of hydrogen chloride)
3. C=C(C)/C=C\C(O)Cl; activation energy 75 ± 2 kcal/mol; ΔE = -23 ± 1 kcal/mol
4. C[C@@]12C[C@@H]1[C@@H](O)[C@@H]2Cl; activation energy 92 ± 2 kcal/mol; ΔE = -13 ± 1 kcal/mol

* * *

# N=C1CC(F)O1.N=C1CCNN1
1. N[C@@]1(NC2=NNCC2)C[C@H](F)O1; activation energy 26 ± 1 kcal/mol; ΔE = -20 ± 1 kcal/mol  (addition)
2. N=C1CCNN1.NC1=CC(F)O1; activation energy 40 ± 1 kcal/mol; ΔE = 17 ± 1 kcal/mol  (hydrogen shift, carried by another molecule)

* * *

# O=C(Cc1ccncc1)C1CC1
1. C=CCC(=O)Cc1ccncc1; activation energy 63 ± 2 kcal/mol; ΔE = -2 ± 1 kcal/mol
2. C/C=C/C(=O)Cc1ccncc1; activation energy 63 ± 2 kcal/mol; ΔE = -6 ± 1 kcal/mol
3. OC(Cc1ccncc1)=C1CC1; activation energy 75 ± 1 kcal/mol; ΔE = 23 ± 1 kcal/mol  ([1,3] hydrogen shift)
4. O=C1CC2=CCN=CC2C12CC2; activation energy 94 ± 1 kcal/mol; ΔE = 17 ± 1 kcal/mol
5. O=C1CC2=C[C@@H](N=CC2)[C@H]2C[C@@H]12; activation energy 97 ± 1 kcal/mol; ΔE = 46 ± 1 kcal/mol

* * *

# CP(C)CC(=O)C(C)(C)C
1. C=C(O)C(C)(C)C.C=PC; activation energy 50 ± 1 kcal/mol; ΔE = 41 ± 1 kcal/mol
2. CP(C)/C=C(\O)C(C)(C)C; activation energy 66 ± 1 kcal/mol; ΔE = 6 ± 1 kcal/mol  ([1,3] hydrogen shift)
3. C=C(C)C.CP(C)CC=O; activation energy 85 ± 1 kcal/mol; ΔE = 29 ± 1 kcal/mol
4. CP(C)C(=O)CC(C)(C)C; activation energy 86 ± 1 kcal/mol; ΔE = 4 ± 1 kcal/mol
5. C=PC.CC(=O)C(C)(C)C; activation energy 93 ± 1 kcal/mol; ΔE = 31 ± 1 kcal/mol
6. C.CP1CC(=O)C(C)(C)C1; activation energy 110 ± 1 kcal/mol; ΔE = 3 ± 1 kcal/mol  (loss of methane)

* * *

# C=C(C)OC1=C(C)NC1N
1. C=C(C)O/C(=C\N)C(C)=N; activation energy 19 ± 1 kcal/mol; ΔE = -21 ± 1 kcal/mol  (ring opening)
2. C=C=C.C[C@@H]1N[C@H](N)C1=O; activation energy 61 ± 1 kcal/mol; ΔE = 19 ± 1 kcal/mol
3. C=C(C)O[C@@H]1C(C)=N[C@H]1N; activation energy 79 ± 1 kcal/mol; ΔE = -11 ± 1 kcal/mol

* * *

# C=CCCC=O.CNC
1. C=CCCC(O)N(C)C; activation energy 25 ± 1 kcal/mol; ΔE = -14 ± 1 kcal/mol  (addition)
2. CN(C)CCCCC=O; activation energy 47 ± 1 kcal/mol; ΔE = -21 ± 1 kcal/mol  (addition)
3. C=CCC.CN(C)C=O; activation energy 62 ± 1 kcal/mol; ΔE = -18 ± 1 kcal/mol

* * *

# CC(=O)O.NO
1. CC(O)(O)NO; activation energy 35 ± 1 kcal/mol; ΔE = -2 ± 1 kcal/mol  (addition)
2. CC(O)(O)ON; activation energy 37 ± 1 kcal/mol; ΔE = -2 ± 1 kcal/mol  (addition)
3. CC(=O)NO.O; activation energy 38 ± 1 kcal/mol; ΔE = -1 ± 1 kcal/mol

* * *

# Br.O=CCBr
1. OC(Br)CBr; activation energy 21 ± 1 kcal/mol; ΔE = -14 ± 1 kcal/mol  (addition)
2. O=C(Br)CBr.[H][H]; activation energy 52 ± 1 kcal/mol; ΔE = 8 ± 1 kcal/mol
3. CBr.O=CBr; activation energy 55 ± 1 kcal/mol; ΔE = -2 ± 1 kcal/mol

* * *

# O=CCCC(=O)O
1. O=C1CCC(O)O1; activation energy 48 ± 1 kcal/mol; ΔE = -3 ± 1 kcal/mol
2. OC1(O)CC=CO1; activation energy 50 ± 1 kcal/mol; ΔE = 17 ± 1 kcal/mol
3. OC1=CCC(O)O1; activation energy 53 ± 1 kcal/mol; ΔE = 22 ± 1 kcal/mol
4. O=CCC=C(O)O; activation energy 69 ± 1 kcal/mol; ΔE = 24 ± 1 kcal/mol  ([1,3] hydrogen shift)
5. O=CC1CC1(O)O; activation energy 70 ± 1 kcal/mol; ΔE = 35 ± 1 kcal/mol
6. O=C(O)C/C=C/O; activation energy 71 ± 1 kcal/mol; ΔE = 10 ± 1 kcal/mol  ([1,3] hydrogen shift)
7. CCC=O.O=C=O; activation energy 79 ± 1 kcal/mol; ΔE = -4 ± 1 kcal/mol  (loss of carbon dioxide)
8. O.O=C=CCC=O; activation energy 80 ± 1 kcal/mol; ΔE = 39 ± 1 kcal/mol  (loss of water)
9. C=CC(=O)O.C=O; activation energy 84 ± 1 kcal/mol; ΔE = 33 ± 1 kcal/mol  (loss of formaldehyde)
10. CCC(=O)OC=O; activation energy 89 ± 1 kcal/mol; ΔE = 4 ± 1 kcal/mol

* * *

# C=CCC/C(C)=C(\Cl)COC
1. C=CCC(Cl)(COC)C(=C)C; activation energy 43 ± 1 kcal/mol; ΔE = 1 ± 1 kcal/mol  ([3,3] sigmatropic shift)
2. C=C1CC[C@@H](C)[C@@]1(Cl)COC; activation energy 49 ± 1 kcal/mol; ΔE = -19 ± 1 kcal/mol
3. COC/C(Cl)=C1/CCC(C)C1; activation energy 89 ± 1 kcal/mol; ΔE = -20 ± 1 kcal/mol

* * *

# C=C(C)CC(=O)CC#N
1. C=C(C)C.N#CC=C=O; activation energy 53 ± 1 kcal/mol; ΔE = 27 ± 1 kcal/mol
2. CC1(C)CC(=O)C=C=N1; activation energy 55 ± 1 kcal/mol; ΔE = 30 ± 1 kcal/mol
3. C=C(C)C/C(O)=C\C#N; activation energy 62 ± 1 kcal/mol; ΔE = 5 ± 1 kcal/mol  ([1,3] hydrogen shift)
4. CC1CN=C=CC(=O)C1; activation energy 62 ± 1 kcal/mol; ΔE = 21 ± 1 kcal/mol
5. C=C1CC(O)(CC#N)C1; activation energy 64 ± 1 kcal/mol; ΔE = 15 ± 1 kcal/mol
6. CC(C)=CC(=O)CC#N; activation energy 66 ± 1 kcal/mol; ΔE = -3 ± 1 kcal/mol
7. C=C(C)C=C=O.C=C=N; activation energy 77 ± 1 kcal/mol; ΔE = 49 ± 1 kcal/mol
8. C=C1COC(CC#N)C1; activation energy 82 ± 2 kcal/mol; ΔE = 6 ± 1 kcal/mol
9. C=C(C)CC(=O)C=C=N; activation energy 84 ± 1 kcal/mol; ΔE = 20 ± 1 kcal/mol

* * *

# C=C(N)C12CC[B-]1(C)[NH+]2S
1. C=C(N)C1=[NH+][B-](C)(S)CC1; activation energy 8 ± 1 kcal/mol; ΔE = -58 ± 1 kcal/mol
2. CC(=N)C12CC[B-]1(C)[NH+]2S; activation energy 59 ± 1 kcal/mol; ΔE = -9 ± 1 kcal/mol  ([1,3] hydrogen shift)